Loss of water, calculated (gas phase, no zero-point energy; products apart; closed-shell steps only)

(barrier, reaction energy; kJ/mol)
C/C(O)=C(/NO)C(C)N | CC(=O)C(=N)C(C)N.O | 81 ± 3 | -146 ± 3
C[C@@](O)(S)[C@@H]1C[C@H]1O | CC(=S)[C@@H]1C[C@H]1O.O | 153 ± 2 | +28 ± 2
O=C1CCC(O)(O)O1 | O.O=C1CCC(=O)O1 | 183 ± 1 | +17 ± 1
CC1(O)C(F)=CC/C1=C/P | CC1=C(C=P)CC=C1F.O | 192 ± 3 | +6 ± 3
CC(O)(CN)N/N=C\S | C/C(CN)=N\N=C/S.O | 224 ± 3 | +51 ± 3
CN(O)/C=C/CCCl | C=N/C=C/CCCl.O | 250 ± 2 | -95 ± 2
C[C@@H]1NCC[C@H](O)[C@H]1[SiH3] | CC1NCCC=C1[SiH3].O | 275 ± 3 | +46 ± 3
CCC(Cl)N(O)CC | C/C=N/C(Cl)CC.O | 279 ± 2 | -102 ± 2
C=C(O)OC1CCN1O | C=C(O)OC1CC=N1.O | 280 ± 3 | -70 ± 3
C[C@@H](O)O[C@@H](C)[SiH3] | C=COC(C)[SiH3].O | 280 ± 2 | +83 ± 2
C[C@@H]1C[C@@H](O)OO1 | CC1C=COO1.O | 288 ± 1 | +85 ± 1
CC(=O)N(O)CCCO | C=CCN(O)C(C)=O.O | 307 ± 3 | +59 ± 3
O[C@@H](Br)[C@H]1CCC[C@H]1Cl | ClC1CCC/C1=C/Br.O | 343 ± 3 | +68 ± 3